Computed activation energies (gas phase, electronic energies; ±0.8 kcal/mol)

CC(=O)[n+]1ccccc1C(F)F

| product | barrier (kcal/mol) |
|---|---|
| CC1=[N+]2C(C(F)F)=CC=CC2O1 | 49.5 |
| CC1=[O+][C@H]2C=C[C@]1(C(F)F)N=C2 | 56.7 |
| CC(=O)[N+]1=CC=C[C@H]2[C@@H]1C2(F)F | 80.2 |
| CC(=O)/[NH+]=C/C=C\C=C=C(F)F | 119.9 |

Nc1ccc(CON=O)cc1

| product | barrier (kcal/mol) |
|---|---|
| N=O.Nc1ccc(C=O)cc1 | 38.0 |
| C=C1C=CC(N)=CC1ON=O | 51.7 |
| N=C1C=CC(CON=O)=CC1 | 80.8 |